Isomers, calculated energies in kcal/mol (gas phase, no zero-point energy; best shapes found)

| isomer | energy |
|---|---|
| CC(=O)C(C)C(=O)C(=O)F | 0.0 |
| CC(CC=O)C(=O)C(=O)F | 4.5 ± 0.7 |
| C/C(=C\CO)C(=O)C(=O)F | 16.8 ± 0.7 |
| C[C@@H](C(=O)C(=O)F)[C@H]1CO1 | 29.2 ± 0.7 |
| C/C(=C(\O)C(=O)F)C1CO1 | 30.6 ± 0.7 |
| C/C(=C1\O[C@@]1(O)F)[C@H]1CO1 | 69.8 ± 0.7 |

---

| isomer | energy |
|---|---|
| CC(C)(C)C=C=O | 0.0 |
| CC1(C)C/C1=C\O | 24.6 ± 0.3 |
| CC(C)(C)C#CO | 30.4 ± 0.3 |

---

| isomer | energy |
|---|---|
| CCC1(ON)NSCCO1 | 0.0 |
| CC/C(=N\SCCO)ON | 3.2 ± 0.7 |
| CC/C(=N/SCCO)ON | 6.2 ± 0.7 |

---

| isomer | energy |
|---|---|
| C=COC(=O)SC(=O)C=O | 0.0 |
| O=C1OCCOC12SC2=O | 2.0 ± 0.8 |
| O=C=C1OCCOC(=O)S1 | 11.8 ± 0.7 |
| C=COC(=C=O)SC(=O)O | 12.7 ± 0.7 |